Calculated reactions, lowest barriers found (electronic energies, gas phase; products apart; ±0.03 eV)

Reactions of CC1=NC(O)C(=C=S)CC1

| product | barrier (eV) | reaction energy (eV) |
|---|---|---|
| CC(=N)CCC(=C=S)C=O | 1.90 | 0.13 |
| CC1=NC(O)=C(C=S)CC1 | 2.33 | -0.96 |
| CC1=CCC(=C=S)C=N1.O | 2.46 | 0.47 |
| C/C(CCC=C=S)=N/C=O | 2.53 | 0.32 |
| C=C1CCC(=C=S)C(O)N1 | 2.88 | 0.22 |